Easiest reactions found, calculated (gas phase, electronic energies; products apart; closed-shell steps only; machine-learned potential)

product, reaction energy, barrier (kcal/mol)

C=C1CCOC(Cl)=N1
C=C.C=C=NC(=O)Cl	37 ± 1	58 ± 1  (retro-[4+2] cycloaddition)
Cl[C@@H]1N=C2C[C@@H]2CO1	41 ± 1	81 ± 2
C=C/C(C)=N\C(=O)Cl	-5 ± 1	92 ± 1
C=C(CC=O)/N=C/Cl	12 ± 1	94 ± 1